Lowest calculated barriers found (electronic energies, gas phase; products apart; closed-shell steps only; from a machine-learned potential)

Reactions of C[C@@H]1C=C=NC(=O)[C@H]1C

| product | reaction energy (kcal/mol) | barrier (kcal/mol) |
|---|---|---|
| C/C=C\C#N.CC=C=O | -7.2 ± 0.6 | 31.1 ± 0.7 |
| CC(=C=O)C(C)CC#N | -28.6 ± 0.6 | 43.2 ± 0.6 |
| CC1=CC2=N[C@]2(O)[C@H]1C | 25.8 ± 0.6 | 68.1 ± 0.9 |
| CC1=C(O)N=C=CC1C | 15.6 ± 0.6 | 79.1 ± 0.7 |

Reactions of O[C@@H]1CC[C@@]12C[BH2-][NH2+]2

| product | reaction energy (kcal/mol) | barrier (kcal/mol) |
|---|---|---|
| BN[C@@]1(C)CC[C@H]1O | -22.1 ± 0.6 | 69.4 ± 0.6 |
| CCC1(C=O)C[BH2-][NH2+]1 | -13.3 ± 0.6 | 78.0 ± 0.6 |
| O=CCCC1C[BH2-][NH2+]1 | -7.8 ± 0.6 | 82.5 ± 0.6 |

Reactions of CSCC(=O)OC(=O)CP(C)C

| product | reaction energy (kcal/mol) | barrier (kcal/mol) |
|---|---|---|
| CP(C)CC(=O)O.CSC=C=O | 25.5 ± 0.8 | 40.0 ± 0.8 |
| C=C(O)OC(=O)CP(C)C.C=S | 42.7 ± 0.8 | 57.2 ± 0.8 |
| CS/C=C(/O)OC(=O)CP(C)C | 17.4 ± 0.8 | 73.9 ± 0.8 |
| CS/C=C(\O)OC(=O)CP(C)C | 16.0 ± 0.8 | 76.8 ± 0.8 |

Reactions of N#COCC12NN1C[SiH2]2

| product | reaction energy (kcal/mol) | barrier (kcal/mol) |
|---|---|---|
| C=C1NN1C[SiH2]N=C=O | -50.9 ± 0.6 | 28.7 ± 0.7 |
| C=NC1(COC#N)N[SiH2]1 | -25.2 ± 0.6 | 61.6 ± 0.7 |
| N#COC[C@@]12NC[Si@@H]1N2 | -21.5 ± 0.6 | 68.9 ± 2.1 |

Reactions of CC(N)(CCO)N=N

| product | reaction energy (kcal/mol) | barrier (kcal/mol) |
|---|---|---|
| CC(=N)CCO.N=N | 18.8 ± 0.6 | 55.1 ± 0.6 |
| C=C(N)CCO.N=N | 24.2 ± 0.6 | 62.2 ± 0.6 |
| C=O.CC(C)(N)N=N | 18.8 ± 0.6 | 97.0 ± 0.6 |

Reactions of CNCCN(S)COC

| product | reaction energy (kcal/mol) | barrier (kcal/mol) |
|---|---|---|
| C=CNC.COCNS | 12.1 ± 0.6 | 81.2 ± 0.6 |

Reactions of CC#CC1CCPN(C)O1

| product | reaction energy (kcal/mol) | barrier (kcal/mol) |
|---|---|---|
| CC#CC1CC[PH](=NC)O1 | -40.2 ± 0.7 | 45.4 ± 2.2 |
| CC#CC(O)CC/P=N/C | -22.3 ± 0.7 | 53.1 ± 0.7 |
| CC#C/C=C/CPN(C)O | 10.8 ± 0.7 | 75.9 ± 0.7 |
| CC#COC1CCPN1C | -22.2 ± 0.7 | 96.5 ± 0.7 |

Reactions of C=CCCC(=O)OC(=O)CS(C)=O

| product | reaction energy (kcal/mol) | barrier (kcal/mol) |
|---|---|---|
| C=CCCC(=O)O[S+](C)CC(=O)[O-] | 21.8 ± 0.9 | 31.4 ± 0.9 |
| C=CCC=C=O.CS(=O)CC(=O)O | 25.1 ± 0.9 | 40.5 ± 0.9 |
| C=CCCC(=O)O/C([O-])=C/[S+](C)O | 13.7 ± 0.9 | 43.9 ± 0.9 |
| CC1CC=C(OC(=O)CS(C)=O)O1 | 8.2 ± 0.9 | 76.1 ± 0.9 |
| C=CC/C=C(/O)OC(=O)CS(C)=O | 18.5 ± 0.9 | 79.8 ± 0.9 |